Computed barriers for different R in [R]C=C=C with cyclopentadiene ([4+2] cycloaddition) (electronic energies, gas phase; relative to separate molecules; lowest routes found; from a machine-learned potential, ±0.5 kcal/mol)

R = fluoromethyl: C1=CCC=C1.C=C=CCF → FC/C=C1\C[C@H]2C=C[C@@H]1C2

R,barrier / kcal/mol,reaction energy / kcal/mol
fluoromethyl,18.2,-40.4
carboxy,19.7,-43.3
fluoro,14.2,-44.8
tert-butyl,19.7,-37.1
methoxy,19.0,-40.8